Lowest calculated barriers found (electronic energies, gas phase; reactants and products apart)

Reactions of CCC1(C)BN1
1. CC[BH-]1[NH+]=C1C; Ea = 47.7 ± 0.4 kcal/mol; energy change +7.5 ± 0.4 kcal/mol
2. CC1CCBN1; Ea = 59.7 ± 0.4 kcal/mol; energy change -44.1 ± 0.4 kcal/mol
3. B/N=C(/C)CC; Ea = 84.1 ± 2.0 kcal/mol; energy change -20.9 ± 0.4 kcal/mol
4. C.CCC1=NB1; Ea = 84.5 ± 2.0 kcal/mol; energy change +13.2 ± 0.4 kcal/mol

Reactions of C=C([SiH3])SN.C=CC(C)C=C
1. C=C/C(C)=C\CC(C)([SiH3])SN; Ea = 29.2 ± 0.8 kcal/mol; energy change -27.7 ± 0.8 kcal/mol
2. C[C@H]1[C@H]2CC[C@@]([SiH3])(SN)C[C@@H]12; Ea = 38.9 ± 0.8 kcal/mol; energy change -33.3 ± 0.8 kcal/mol
3. C=CC(C)CCCC(=[SiH2])SN; Ea = 47.3 ± 2.1 kcal/mol; energy change -6.5 ± 0.8 kcal/mol